[3+2] cycloaddition, calculated reaction energy and barrier (electronic energies, gas phase; relative to separate molecules; machine-learned potential)

(reaction energy, barrier; kcal/mol)
- C=[O+][O-].O=C1C=C(c2ccc(C(F)(F)F)cc2)C(=O)O1 → O=C1OC(=O)[C@@]2(c3ccc(C(F)(F)F)cc3)COO[C@@H]12: -55.4 ± 1.4, -3.2 ± 1.4
- C=[N+]=[N-].O=CC1=CC(=O)OC1=O → O=CC1=CC2(N=NCO2)OC1=O: -14.9 ± 0.8, 22.9 ± 0.9
- COCC1=CC(=O)OC1=O.O=[O+][O-] → COC[C@@]12OOO[C@@H]1C(=O)OC2=O: -44.7 ± 0.5, 7.3 ± 0.5
- C=[N+](C)[O-].O=C1C=C(CO)C(=O)O1 → CN1COC2(OC(=O)C=C2CO)O1: -12.4 ± 0.9, 10.7 ± 1.0
- O=C1C=C(Br)C(=O)O1.[N-]=[N+]=N → O=C1OC(=O)[C@@]2(Br)NN=N[C@@H]12: -17.9 ± 0.8, 20.8 ± 0.8
- O=C1C=CC(=O)O1.O=[N+]([O-])O → O=C1OC(=O)[C@@H]2ON(O)O[C@H]12: 0.4 ± 0.8, 32.6 ± 0.8
- O=C1C=C(S)C(=O)O1.[N-]=[N+]=N → O=C1C=C(S)C2(NN=NO2)O1: 13.5 ± 0.8, 28.6 ± 0.8
- O=C1C=C(Oc2ccccc2)C(=O)O1.O=[O+][O-] → O=C1OC(=O)[C@@]2(Oc3ccccc3)OOO[C@@H]12: -43.1 ± 0.7, 7.1 ± 0.7
- C=[N+](C)[O-].O=C1C=CC(=O)O1 → CN1COC2(C=CC(=O)O2)O1: -12.8 ± 0.8, 10.4 ± 0.8
- COC(=O)C1=CC(=O)OC1=O.O=[O+][O-] → COC(=O)[C@@]12OOO[C@@H]1C(=O)OC2=O: -44.4 ± 0.6, 5.3 ± 0.6
- O=C1C=C(Cc2ccccc2)C(=O)O1.O=[O+][O-] → O=C1C=C(C[C@@]23C=CC=C[C@@H]2OOO3)C(=O)O1: -23.2 ± 0.7, 13.0 ± 0.7
- NCC1=CC(=O)OC1=O.O=[N+]([O-])O → NC[C@@]12ON(O)O[C@@H]1C(=O)OC2=O: -1.6 ± 0.9, 32.6 ± 0.9
- C#CCC1=CC(=O)OC1=O.C#[N+][O-] → C#CC[C@@]12C=NO[C@@H]1C(=O)OC2=O: -36.6 ± 0.9, 14.0 ± 0.9
- C#[N+][O-].N#Cc1ccc(C2=CC(=O)OC2=O)cc1 → N#CC1=C[C@@H]2C=NO[C@]2(C2=CC(=O)OC2=O)C=C1: -8.9 ± 1.3, 19.4 ± 1.3
- O=C1C=C(S)C(=O)O1.[N-]=[N+]=N → O=C1OC(=O)[C@@]2(S)N=NN[C@@H]12: -12.2 ± 0.8, 22.4 ± 0.8